Isomers, calculated energies in kcal/mol (gas phase, no zero-point energy; best shapes found; from a machine-learned potential, ±0.6 kcal/mol)

isomer,energy
CC(=O)C(=C=S)C(C)N,0
CCNC(=C=S)C(C)=O,9
CCNOC(C)=C=C=S,61
CCN1OC(C)=C=C1S,65

isomer,energy
C=C(CC)C(=N)CNC=O,0
CCC1(C)OC=NC=C1N,4
CCC1(C)OC=NCC1=N,4
CCC(C)O/C=N\CC#N,9
CCC(C)(C#N)O/C=N\C,13
C=C(CC)C(=N)C/N=C\O,15

isomer,energy
C=C1OC(=O)CCN1C,0
CC(=O)N(C)CC=C=O,3
C=CC(=O)O/C(C)=N/C,6
CN1CC12CCC(=O)O2,8
C=C1OC(O)=CCN1C,21
C=C(O)N(C)CC=C=O,28
C=C([O-])[NH+](C)CC=C=O,42

isomer,energy
CC(=O)C(=O)CN=C=O,0
CC(=O)C1(N=C=O)CO1,20
CC(=O)/C(C=O)=N/C=O,22
C=C(O)C1(N=C=O)CO1,31